Calculated relative energies of isomers, kcal/mol (electronic energies, gas phase; best shapes found; from a machine-learned potential)

O=C1C[C@H]2[C@H]3N=CC=C1[C@@H]23  0.0
O=C1C[C@H]2[C@@H]3[C@]24N=CC[C@@]134  0.1 ± 0.7
O=C1CCc2cc1ccn2  26.2 ± 0.7
OC1=CCc2cc1ccn2  38.1 ± 0.7

C=C(CC(C)C)OC  0.0
COCC(C)=C(C)C  7.2 ± 0.3
COC1(C)CC1(C)C  11.2 ± 0.3

COCC([S-])Cl  0.0
CSC(Cl)C[O-]  15.6 ± 0.4
CS[C-](Cl)CO  23.4 ± 0.4
[CH2-]SC(Cl)CO  26.8 ± 0.5

CN[C@]1(C)C[C@]1(C=O)CCl  0.0
CNC(C)(/C=C\Cl)CC=O  0.5 ± 0.7
CN[C@]1(C)C[C@H](O)/C1=C/Cl  9.9 ± 0.7

F[B-]1=C(C#[S+])C(C(Br)Br)C1  0.0
FC1=[B-](CC=C(Br)Br)C1=[SH+]  52.6 ± 0.7
F/C(=[BH-]/C=C/C(Br)Br)C#[S+]  54.9 ± 0.7
F/C(C#[S+])=[B-]1\CC1C(Br)Br  66.6 ± 0.7

CCC1C[O+]=C1OC  0.0
CCC1C=[O+]COC1  5.7 ± 0.3
CCC(C#[O+])COC  6.6 ± 0.3
CCC(C=O)/C=[O+]/C  14.2 ± 0.3
CCC(=C=O)C[OH+]C  21.1 ± 0.3
CCCC(=O)/C=[O+]/C  22.3 ± 0.3

CC[C@H]1NCO[C@H]1NC  0.0
CCC(/C=N/C)NCO  5.6 ± 0.6
C=N[C@H](CC)[C@@H](O)NC  6.4 ± 0.6
CC/C=N/COCNC  14.3 ± 0.6

CSC#CPF  0.0
CPC(F)=C=S  17.7 ± 0.4
CSC1P=C1F  25.5 ± 0.4
CSC1=C(F)P1  31.8 ± 0.4

C[C@H]1C(=N)S[C@H]1C  0.0
CC(=C=N)C(C)S  18.3 ± 0.5
C[C@H](S)[C@@]1(C)C=N1  33.8 ± 0.5
C[C@H](S)[C@]1(C)C=N1  34.0 ± 0.5
CC(=C=[NH2+])C(C)[S-]  55.5 ± 0.5

COC1(C(O)C#N)N=N1  0.0
CO/C(=C/C#N)NN=O  5.2 ± 0.6
CO[C@]1(N=N)O[C@@H]1C#N  8.2 ± 0.6
CO[C@]12NN1O[C@@H]2C#N  42.1 ± 0.6
CO[C@@]1([C@H]([O-])C#N)N=[NH+]1  71.9 ± 2.1